Loss of hydrogen: 6 computed examples (electronic energies, gas phase; products apart; closed-shell steps only; ±0.5 kcal/mol)

(reaction energy; kcal/mol)
- O/C=C/P → O=CC=P.[H][H]: 28
- CC(C)/C=C/P → CC(C)=CC=P.[H][H]: 27
- P/C=C\CCl → P=C/C=C\Cl.[H][H]: 29
- C/C=C/P → C=CC=P.[H][H]: 32
- NOC([SiH3])CF → FCC1ON[SiH2]1.[H][H]: 22
- N/C=C/P → N=CC=P.[H][H]: 34